Computed barriers and reaction energies (gas phase, electronic energies; reactants and products apart; closed-shell steps only; machine-learned potential)

reactant: O=[C:1]=C1C=C[S:2][S:3]1
product: O=[C:1]1/C(=C/C=[S:2])[S:3]1
bonds: broken S2–S3; formed C1–S3
barrier: 101 ± 9 kJ/mol
reaction energy: 59 ± 2 kJ/mol

reactant: O=[C:1]=C1SSC=[CH:2]1
product: O=[CH:1]C1=[C:2]=CSS1
bonds: broken C2–H3; formed C1–H3
barrier: 295 ± 2 kJ/mol
reaction energy: 107 ± 2 kJ/mol

reactant: O=[C:1]=C1[CH:2]=[CH:3]S[S:4]1
product: [O-][C:1]1=C2[CH:2]3[CH:3]1S[S+:4]23
bonds: formed C1–C3, C2–S4
barrier: 312 ± 2 kJ/mol
reaction energy: 242 ± 2 kJ/mol

* * *

reactant: CC(=O)CC[NH:1][CH:2](C)[F:3]
product: CC(=O)CC/[N:1]=[CH:2]\C.[FH:3]
bonds: broken N1–H4, C2–F3; formed F3–H4
barrier: 172 ± 3 kJ/mol
reaction energy: 72 ± 3 kJ/mol

reactant: CC(F)NCCC([CH3:1])=[O:2]
product: CC(F)NCCC(=[CH2:1])[OH:2]
bonds: broken C1–H3; formed O2–H3
barrier: 296 ± 3 kJ/mol
reaction energy: 55 ± 3 kJ/mol

reactant: CC(=[O:1])[CH2:2]CNC(C)F
product: C/C([OH:1])=[CH:2]/CNC(C)F
bonds: broken C2–H3; formed O1–H3
barrier: 316 ± 3 kJ/mol
reaction energy: 45 ± 3 kJ/mol

reactant: CC(=O)CC[NH:1][CH:2]([CH3:3])[F:4]
product: CC(=O)CC[NH:1][CH:2]=[CH2:3].[FH:4]
bonds: broken N1–H5, C2–F4, C3–H6; formed N1–H6, F4–H5
barrier: 327 ± 3 kJ/mol
reaction energy: 77 ± 3 kJ/mol

reactant: CC(=O)CC[NH:1][CH:2](F)[CH3:3]
product: CC(=O)CC/[N:1]=[CH:2]/F.[CH4:3]
bonds: broken N1–H4, C2–C3; formed C3–H4
barrier: 409 ± 9 kJ/mol
reaction energy: 77 ± 3 kJ/mol

* * *

reactant: O/[C:3](F)=C(/P)[OH:4].[O-]C#[C:1]C1=[C:2]=CN=[S+]1
product: O=C=[C:1](c1snc[cH:2]1)[C:3](O)(F)C(P)=[O:4]
bonds: broken O4–H5; formed C1–C3, C2–H5
barrier: -8 ± 9 kJ/mol
reaction energy: -520 ± 9 kJ/mol

* * *

reactant: O=[C:1](C#[C:2]Br)[N:3]1OCSC1=[O:4]
product: O=[C:1]=C=[C:2](Br)[O:4]C1=[N:3]OCS1
bonds: broken C1–N3; formed C2–O4
barrier: 135 ± 3 kJ/mol
reaction energy: 58 ± 3 kJ/mol

reactant: O=[C:1]([C:2]#[C:3]Br)[N:4]1OCSC1=[O:5]
product: O=[C:1]1[C:2]([O:5]C2=[N:4]OCS2)=[C:3]1Br
bonds: broken C1–N4; formed C1–C3, C2–O5
barrier: 197 ± 3 kJ/mol
reaction energy: 107 ± 3 kJ/mol

reactant: O=C(C#CBr)N1O[CH2:1][S:2][C:3]1=O
product: O=C(C#CBr)N(O[CH:1]=[S:2])[CH:3]=O
bonds: broken C1–H4, S2–C3; formed C3–H4
barrier: 337 ± 3 kJ/mol
reaction energy: 36 ± 3 kJ/mol

* * *

reactant: O[CH2:4][CH2:3][S:2]C#[CH:1]
product: C(=[CH2:1])=[S:2].O[CH:4]=[CH2:3]
bonds: broken S2–C3, C4–H5; formed C1–H5
barrier: 179 ± 2 kJ/mol
reaction energy: 26 ± 2 kJ/mol

reactant: C(C[OH:3])S[C:2]#[CH:1]
product: C1C[O:3][C:2](=[CH2:1])S1
bonds: broken O3–H4; formed C1–H4, C2–O3
barrier: 243 ± 2 kJ/mol
reaction energy: -120 ± 2 kJ/mol

reactant: C(SCC[OH:2])#[CH:1]
product: [C]1SCC[O:2][CH2:1]1
bonds: broken O2–H3; formed C1–O2, C1–H3
barrier: 259 ± 2 kJ/mol
reaction energy: 69 ± 2 kJ/mol

reactant: C#CS[CH2:1][CH2:2][OH:3]
product: C#CS[CH:1]=[CH2:2].[OH2:3]
bonds: broken C1–H4, C2–O3; formed O3–H4
barrier: 292 ± 2 kJ/mol
reaction energy: 62 ± 2 kJ/mol

reactant: OC[CH2:2]SC#[CH:1]
product: OC/[CH:2]=[S+]\[C-]=[CH2:1]
bonds: broken C2–H3; formed C1–H3
barrier: 310 ± 2 kJ/mol
reaction energy: 154 ± 2 kJ/mol

* * *

reactant: C[C:1](CC(N)O[NH2:3])=[O:2]
product: C[C@:1]1([OH:2])C[C@H](N)O[NH:3]1
bonds: broken N3–H4; formed C1–N3, O2–H4
barrier: 154 ± 2 kJ/mol
reaction energy: -22 ± 2 kJ/mol

reactant: CC(=O)C[CH:1]([NH2:2])[O:3]N
product: CC(=O)C[CH:1]=[NH:2].N[OH:3]
bonds: broken C1–O3, N2–H4; formed O3–H4
barrier: 250 ± 2 kJ/mol
reaction energy: 84 ± 2 kJ/mol

* * *

reactant: C#CCOC(=[CH2:1])[CH:2](N)[C:3](=S)[NH2:4]
product: C#CCO/C([CH3:1])=[CH:2]\N.S=[C:3]=[NH:4]
bonds: broken C2–C3, N4–H5; formed C1–H5
barrier: 179 ± 3 kJ/mol
reaction energy: 70 ± 3 kJ/mol

* * *

reactant: CCC([CH2:3][O:2][CH2:1]C)=[O:4]
product: CCC(=[CH2:3])[OH:4].C[CH:1]=[O:2]
bonds: broken C1–H5, O2–C3; formed O4–H5
barrier: 257 ± 1 kJ/mol
reaction energy: 54 ± 1 kJ/mol

reactant: CCO[CH2:1]C(CC)=[O:2]
product: CCO/[CH:1]=C(\CC)[OH:2]
bonds: broken C1–H3; formed O2–H3
barrier: 290 ± 1 kJ/mol
reaction energy: 50 ± 1 kJ/mol

reactant: CCOCC(=[O:1])[CH2:2]C
product: CCOC/C([OH:1])=[CH:2]\C
bonds: broken C2–H3; formed O1–H3
barrier: 299 ± 1 kJ/mol
reaction energy: 45 ± 1 kJ/mol

reactant: CCO[CH2:1][C:2](=O)[CH2:3]C
product: CCO[CH3:1].C[CH:3]=[C:2]=O
bonds: broken C1–C2, C3–H4; formed C1–H4
barrier: 371 ± 1 kJ/mol
reaction energy: 125 ± 1 kJ/mol